Computed activation energies (electronic energies, gas phase; closed-shell steps only; machine-learned potential)

product, barrier (kcal/mol)

Reactions of C[C@H](N=C=O)[C@@]1(CN)O[C@H]1C
C=C[C@@](O)(CN)[C@H](C)N=C=O	64 ± 1
CC(=O)[C@H](CN)[C@H](C)N=C=O	70 ± 2

---

Reactions of C=CC(C)(C=C)ON
C=C/C(C)=C\C.N=O	40 ± 1
C=C/C(C)=C/C.N=O	44 ± 1
C[C@]1(ON)[C@H]2CC[C@H]21	57 ± 1
C#C.C/C=C(\C)ON	70 ± 1  (loss of acetylene)
C=C[C@]1(C)ON[C@@H]1C	71 ± 1

---

Reactions of C=CCCC(C=C)C1CC1
C1=C(C2CC2)CCCCC1	49 ± 1
CC1CC=C(C2CC2)CC1	50 ± 1
C1=CC1.C=CCC/C=C/C	70 ± 1
C1=CC1.C=CCC/C=C\C	73 ± 1
C=CCCC(C=C)/C=C/C	76 ± 2
C=CCC/C(C=C)=C/CC	80 ± 2

---

Reactions of O=C=C1SC(O)(O)CC1O
O=C(O)C[C@H](O)[C@@H]1SC1=O	34 ± 1
O=C(O)C[C@H](O)[C@H]1SC1=O	38 ± 1
O.O=C=C1SC(=O)CC1O	41 ± 1  (loss of water)
O=CCC(O)(O)SC#CO	50 ± 1
O=C=CSC(O)(O)CC=O	53 ± 1
O=C1O[C@H]2CC(O)(O)S[C@@H]12	74 ± 1